Calculated reactions and barriers (gas phase, electronic energies; products apart; closed-shell steps only)

FC(F)(F)OCc1cc([CH2:2][Cl:3])cc[cH:1]1 → FC(F)(F)OCC1=CC(=[CH2:2])C=C[CH:1]1[Cl:3] ([1,5] shift of a group): broken C2-Cl3; formed C1-Cl3; activation energy 72.7 ± 1.0 kcal/mol   energy change 23.9 ± 1.0 kcal/mol

O=CCc1cccc(C([CH3:1])=[O:2])c1 → O=CCc1cccc(C(=[CH2:1])[OH:2])c1 ([1,3] hydrogen shift): broken C1-H3; formed O2-H3; activation energy 67.2 ± 0.5 kcal/mol   energy change 12.1 ± 0.5 kcal/mol

CC(=O)c1cccc([CH2:1]C=[O:2])c1 → CC(=O)c1cccc(/[CH:1]=C\[OH:2])c1 ([1,3] hydrogen shift): broken C1-H3; formed O2-H3; activation energy 73.7 ± 0.5 kcal/mol   energy change 4.7 ± 0.5 kcal/mol

CC(=O)c1cc[cH:1]c([CH2:2][CH:3]=[O:4])c1 → CC(=O)C1=CC2=[CH:2][CH2:3][O:4][CH:1]2C=C1 (rearrangement): broken C2-H5; formed C1-O4, C3-H5; activation energy 76.7 ± 0.5 kcal/mol   energy change 32.2 ± 0.5 kcal/mol

C#CCc1cccc(C=[N+]=[N-:2])[cH:1]1 → C#CCC1=CC=CC2=CN=[N:2][CH:1]21 (ring closure (ring of 5)): formed C1-N2; activation energy 35.2 ± 0.8 kcal/mol   energy change 17.2 ± 0.8 kcal/mol

C#CCc1cc[cH:1]c(C=[N+]=[N-:2])c1 → C#CCC1=CC2=CN=[N:2][CH:1]2C=C1 (ring closure (ring of 5)): formed C1-N2; activation energy 36.0 ± 0.9 kcal/mol   energy change 18.7 ± 0.8 kcal/mol

FC(F)(F)Oc1cc[cH:2][c:1]([CH3:3])c1 → FC(F)(F)OC1=C[C@@H:1]2[C@H:2](C=C1)[CH2:3]2 (rearrangement): broken C3-H4; formed C1-H4, C2-C3; activation energy 88.1 ± 2.2 kcal/mol   energy change 37.9 ± 0.8 kcal/mol

FC(F)(F)Oc1cc([CH3:2])cc[cH:1]1 → FC(F)(F)OC1=CC(=[CH2:2])C=C[CH2:1]1 ([1,5] hydrogen shift): broken C2-H3; formed C1-H3; activation energy 99.6 ± 0.8 kcal/mol   energy change 26.2 ± 0.8 kcal/mol

Cc1cc[cH:1]c(OC(F)(F)F)[cH:2]1 → CC1=[C:2]=C(OC(F)(F)F)[CH2:1]C=C1 (rearrangement): broken C2-H3; formed C1-H3; activation energy 107.1 ± 0.9 kcal/mol   energy change 72.1 ± 0.8 kcal/mol

Cc1[cH:1]c(OC(F)(F)F)cc[cH:2]1 → CC1=[C:2]=CC=C(OC(F)(F)F)[CH2:1]1 (rearrangement): broken C2-H3; formed C1-H3; activation energy 112.0 ± 0.9 kcal/mol   energy change 75.3 ± 0.8 kcal/mol

CCc1ccc[c:2](C[SH:3])[cH:1]1 → CCC1=CC=C[C:2]2(C[S:3]2)[CH2:1]1 (rearrangement): broken S3-H4; formed C1-H4, C2-S3; activation energy 58.9 ± 2.1 kcal/mol   energy change 27.0 ± 0.7 kcal/mol

CCc1ccc[c:1]([CH2:2][SH:3])c1 → CCc1ccc[cH:1]c1.[CH2:2]=[S:3] (fragmentation): broken C1-C2, S3-H4; formed C1-H4; activation energy 83.1 ± 0.7 kcal/mol   energy change 28.2 ± 0.7 kcal/mol

Oc1c[cH:1]cc(CC[C:3]#[CH:4])[cH:2]1 → OC1=C[C@@H:1]2C=C3CC[C:3](=[CH:4]2)[C@@H:2]13 (rearrangement): formed C1-C4, C2-C3; activation energy 76.0 ± 0.5 kcal/mol   energy change 52.9 ± 0.5 kcal/mol

Oc1cc[cH:1]c(CC[C:2]#[CH:3])c1 → Oc1cc[c:1]2c(c1)CC[C:2]2=[CH2:3] (rearrangement): broken C1-H4; formed C1-C2, C3-H4; activation energy 79.5 ± 0.5 kcal/mol   energy change -33.8 ± 0.5 kcal/mol

Oc1cc[cH:1]c(C[CH2:2]C#[CH:3])c1 → Oc1cc[c:1]2c(c1)C[CH:2]=C=[CH:3]2.[H:4][H:5] (loss of hydrogen): broken C1-H4, C2-H5; formed C1-C3, H4-H5; activation energy 89.4 ± 0.5 kcal/mol   energy change 55.9 ± 0.5 kcal/mol